Calculated reaction path (gas phase, no zero-point energy; ±2 kJ/mol)

O=C[C@H](Cl)[C@]1(O)CO1 → O=CC(Cl)C(=O)CO

13
reactant, positions in Å
O -1.5 -2.2 1.2
C -1.4 -1.0 0.9
C -0.9 -0.5 -0.4
Cl -0.4 -1.8 -1.5
C 0.3 0.5 -0.2
O -0.1 1.8 -0.6
C 1.7 0.2 -0.1
O 0.9 0.5 1.1
H -1.6 -0.2 1.6
H -1.7 0.1 -0.9
H 0.5 2.4 -0.3
H 2.4 0.9 -0.4
H 2.0 -0.9 -0.2

13
transition state, 157 kJ/mol above the reactant
O -1.3 -2.1 1.0
C -1.3 -1.0 0.7
C -0.9 -0.5 -0.7
Cl -0.3 -1.8 -1.7
C 0.2 0.5 -0.4
O -0.2 1.8 -0.4
C 1.6 0.3 0.0
O 1.2 0.9 1.2
H -1.7 -0.2 1.3
H -1.7 -0.0 -1.2
H 0.5 2.0 0.4
H 2.3 0.8 -0.5
H 1.8 -0.8 0.2

13
product, -87 kJ/mol relative to the reactant
O -2.0 -2.2 0.4
C -1.8 -1.0 0.2
C -0.7 -0.5 -0.8
Cl 0.2 -1.8 -1.5
C 0.1 0.6 -0.1
O -0.5 1.6 0.3
C 1.5 0.4 0.2
O 2.0 1.4 1.0
H -2.4 -0.2 0.6
H -1.3 0.0 -1.6
H 1.3 2.0 1.1
H 2.1 0.2 -0.7
H 1.6 -0.6 0.8

Changing bonds at start, saddle and product (Å; atoms numbered as listed): C5-O8 1.42, 2.00, 2.39; O6-H11 0.96, 1.10, 2.05; O8-H11 2.43, 1.50, 0.97


CC1(C#CC#CF)COC1 → C=C(C)C#CC#CF.C=O (retro-[2+2] cycloaddition)

17
reactant, positions in Å
C 1.3 1.4 0.2
C -0.0 0.7 0.1
C 0.1 -0.8 -0.1
C 0.2 -2.0 -0.3
C 0.3 -3.3 -0.4
C 0.4 -4.5 -0.6
F 0.5 -5.8 -0.7
C -1.0 1.4 -0.9
O -1.6 2.1 0.2
C -1.0 1.2 1.1
H 1.9 1.0 1.1
H 1.2 2.4 0.3
H 1.9 1.2 -0.7
H -0.5 2.1 -1.6
H -1.6 0.8 -1.5
H -0.6 1.7 2.0
H -1.8 0.4 1.4

17
transition state, 268 kJ/mol above the reactant
C 1.5 1.4 0.4
C 0.2 0.6 0.5
C 0.2 -0.8 0.1
C 0.2 -1.9 -0.3
C 0.2 -3.2 -0.7
C 0.3 -4.4 -1.1
F 0.3 -5.6 -1.5
C -1.1 1.4 -0.7
O -1.8 2.3 -0.0
C -0.9 1.1 1.2
H 2.1 1.1 1.2
H 1.2 2.4 0.5
H 2.0 1.2 -0.5
H -0.4 1.7 -1.5
H -1.7 0.5 -1.0
H -0.8 1.9 1.8
H -1.8 0.4 1.4

17
product, 16 kJ/mol relative to the reactant
C 1.6 1.4 0.8
C 0.4 0.5 1.1
C 0.3 -0.7 0.4
C 0.3 -1.8 -0.3
C 0.3 -3.0 -0.9
C 0.2 -4.0 -1.5
F 0.2 -5.1 -2.2
C -1.6 1.2 -1.5
O -2.2 2.3 -1.6
C -0.6 0.9 1.8
H 2.5 0.8 1.1
H 1.5 2.3 1.4
H 1.7 1.6 -0.2
H -0.6 1.1 -1.8
H -2.1 0.3 -1.2
H -0.6 1.9 2.4
H -1.5 0.3 2.0

Bond lengths, start to saddle to product (Å; atoms in order): C2-C8 1.55, 1.95, 3.34; O9-C10 1.44, 1.94, 4.03


C=C(O)/N=C\C=O → OC1=N[C@H]2O[C@H]2C1

12
reactant, positions in Å
C -0.8 0.5 1.2
C 0.1 -0.4 1.0
O 1.2 -0.7 1.8
N 0.0 -1.4 -0.1
C -0.0 -0.9 -1.2
C 0.2 0.5 -1.7
O -0.2 0.8 -2.8
H -0.7 1.1 2.1
H -1.6 0.7 0.6
H 1.2 -0.2 2.6
H -0.2 -1.6 -2.0
H 0.7 1.2 -1.0

12
transition state, 128 kJ/mol above the reactant
C -0.4 0.6 0.5
C 0.1 -0.7 0.9
O 0.7 -0.9 2.1
N 0.2 -1.6 -0.0
C 0.2 -0.9 -1.2
C 0.0 0.6 -1.1
O -1.0 0.9 -1.9
H -0.1 1.5 1.1
H -1.5 0.6 0.4
H 0.5 -0.2 2.7
H 0.0 -1.5 -2.1
H 1.0 1.1 -1.2

12
product, -34 kJ/mol relative to the reactant
C -0.1 0.7 0.5
C -0.0 -0.7 0.9
O -0.1 -1.2 2.1
N 0.2 -1.6 -0.1
C 0.2 -0.8 -1.3
C 0.0 0.7 -1.0
O -1.0 -0.1 -1.6
H 0.8 1.3 1.0
H -1.0 1.2 0.9
H -0.2 -0.4 2.7
H 0.7 -1.2 -2.1
H 0.4 1.5 -1.6

Changing bonds at start, saddle and product (Å; atoms numbered as listed): C1-C6 3.09, 1.71, 1.51; C5-O7 2.36, 2.24, 1.43